Lowest calculated barriers found (gas phase, no zero-point energy; reactants and products apart; closed-shell steps only; from a machine-learned potential)

Reactions of O=N[C@H]1C[C@H]1O
- O=CC/C=N\O: Ea = 18 ± 2 kJ/mol; ΔE -131 ± 2 kJ/mol
- [O-]/[NH+]=C/C=C/O: Ea = 254 ± 2 kJ/mol; ΔE -66 ± 2 kJ/mol
- O/N=C1/CC1O: Ea = 270 ± 2 kJ/mol; ΔE 7 ± 2 kJ/mol  ([1,3] hydrogen shift)
Reactions of CC(C)C(C=O)/C=C/CCl
- C=CC.O/C=C/C=C/CCl: Ea = 227 ± 3 kJ/mol; ΔE 118 ± 3 kJ/mol  (loss of propene)
- CC(C)[C@H]1[C@H](O)[C@@H]1/C=C\Cl: Ea = 229 ± 3 kJ/mol; ΔE 65 ± 3 kJ/mol
- C=CC.O=C/C=C/CCCl: Ea = 238 ± 3 kJ/mol; ΔE 90 ± 3 kJ/mol  (loss of propene)
- CC(C)[C@H]1[C@H](O)[C@H]1/C=C/Cl: Ea = 282 ± 3 kJ/mol; ΔE 70 ± 3 kJ/mol
- CC(C)C(/C=C/CCl)=C\O: Ea = 294 ± 3 kJ/mol; ΔE 22 ± 3 kJ/mol  ([1,3] hydrogen shift)
Reactions of COCC(C=O)/C=C/N(C)C
- COC/C(=C/C=[N+](C)C)C[O-]: Ea = 200 ± 3 kJ/mol; ΔE 175 ± 3 kJ/mol  ([1,2] hydrogen shift)
- COCC1=COC(N(C)C)C1: Ea = 231 ± 3 kJ/mol; ΔE -17 ± 3 kJ/mol
- COCC(=C\O)/C=C/N(C)C: Ea = 287 ± 3 kJ/mol; ΔE 7 ± 3 kJ/mol  ([1,3] hydrogen shift)
- CN(C)/C=C/[C@H]1COC[C@H]1O: Ea = 335 ± 3 kJ/mol; ΔE -36 ± 3 kJ/mol
- C[C@H]1[C@@H](C=O)CO[C@H]1N(C)C: Ea = 340 ± 3 kJ/mol; ΔE -71 ± 3 kJ/mol
- C.CN(C)/C=C/C(C=O)C=O: Ea = 383 ± 9 kJ/mol; ΔE 2 ± 3 kJ/mol  (loss of methane)
Reactions of C=CC(C=O)/C=C/S
- C=C[C@H]1[C@H](O)[C@@H]1C=S: Ea = 183 ± 2 kJ/mol; ΔE 49 ± 2 kJ/mol
- C[C@@H]1[C@H](C=O)[C@@H]1C=S: Ea = 189 ± 2 kJ/mol; ΔE -1 ± 2 kJ/mol
- C[C@H]1[C@@H](C=O)[C@@H]1C=S: Ea = 194 ± 2 kJ/mol; ΔE -10 ± 2 kJ/mol
- C=C[C@]1(C=O)C[C@@H]1S: Ea = 228 ± 2 kJ/mol; ΔE 11 ± 2 kJ/mol
- C=C/C(=C/C=[SH+])C[O-]: Ea = 243 ± 9 kJ/mol; ΔE 240 ± 9 kJ/mol  ([1,2] hydrogen shift)
- C=CC(C=O)CC=S: Ea = 245 ± 2 kJ/mol; ΔE -6 ± 2 kJ/mol  ([1,3] hydrogen shift)
- C#C.O=C/C=C/CS: Ea = 285 ± 2 kJ/mol; ΔE 144 ± 2 kJ/mol  (loss of acetylene)
Reactions of COCOCC(N)=O.O=CO
- COCOCC(N)(O)OC=O: Ea = 73 ± 3 kJ/mol; ΔE 30 ± 3 kJ/mol  (addition)
- COCO/C=C(\N)OC(O)O: Ea = 192 ± 3 kJ/mol; ΔE 112 ± 3 kJ/mol  (addition)
Reactions of O=CC(/C=C\C(F)(F)F)CCO
- O=C[C@H]1CCO[C@@H]1CC(F)(F)F: Ea = 209 ± 4 kJ/mol; ΔE -61 ± 4 kJ/mol
- O=C[C@H]1CCO[C@H]1CC(F)(F)F: Ea = 224 ± 4 kJ/mol; ΔE -58 ± 4 kJ/mol
- O=C[C@]1(CCO)C[C@H]1C(F)(F)F: Ea = 288 ± 4 kJ/mol; ΔE -7 ± 4 kJ/mol
- C=CC(C=O)/C=C\C(F)(F)F.O: Ea = 296 ± 4 kJ/mol; ΔE 53 ± 4 kJ/mol  (loss of water)
- O/C=C(/C=C\C(F)(F)F)CCO: Ea = 299 ± 4 kJ/mol; ΔE -6 ± 4 kJ/mol  ([1,3] hydrogen shift)
- F.O=C/C(=C/C=C(F)F)CCO: Ea = 351 ± 4 kJ/mol; ΔE 80 ± 4 kJ/mol  (loss of hydrogen fluoride)
- F.O=CC(C=C=C(F)F)CCO: Ea = 355 ± 4 kJ/mol; ΔE 190 ± 4 kJ/mol  (loss of hydrogen fluoride)
Reactions of COCOCC(C)=O.CS
- COCOCC(C)(O)SC: Ea = 182 ± 3 kJ/mol; ΔE -43 ± 3 kJ/mol  (addition)
- C.COCOCC(=O)SC: Ea = 279 ± 3 kJ/mol; ΔE -44 ± 3 kJ/mol
- CC(=O)COCO.CSC: Ea = 307 ± 3 kJ/mol; ΔE -44 ± 3 kJ/mol
Reactions of BrC1CCC1.N=C(C=C=O)N=O
- N=C1C=C([O-])O[N+]12CCCC2Br: Ea = 239 ± 4 kJ/mol; ΔE -206 ± 4 kJ/mol